Loss of formaldehyde, calculated (gas phase, no zero-point energy; products apart, ions in contact; closed-shell steps only)

(reaction energy; kcal/mol)
- C=C/C=C(\CO)C(=O)CC#N → C=CC=C=C(O)CC#N.C=O: 46.5 ± 0.8
- C=C(CO)O/C(F)=C/C → C=CO/C(F)=C/C.C=O: 21.6 ± 0.6
- C=C/C(CS)=[O+]/COC → C=C/C(CS)=[O+]\C.C=O: 7.9 ± 0.6
- CON(OCF)C(C)=N → C/C(N)=N/OCF.C=O: -29.8 ± 0.6
- C=C/C=C(\CN)C(=O)CO → C=CCC(=C=O)CN.C=O: 33.8 ± 0.7
- COCC(=O)CC(C)N(C)C → C=C(O)CC(C)N(C)C.C=O: 18.7 ± 0.8
- O=C1CC(O)OCO1 → C=O.O=CCC(=O)O: 19.4 ± 0.4
- CN1CO[C@@H](CO)[C@@](C)(O)O1 → C=O.CN1COCC(C)(O)O1: 25.7 ± 0.8
- C/N=C(\C#CSC)OCO → C/N=C(/O)C#CSC.C=O: 17.8 ± 0.7
- C=C/C=C(/C=O)CO → C=C/C=C/C=O.C=O: 23.1 ± 0.3
- C[C@@H](ON)[C@H](F)OCO → C=O.C[C@@H](ON)[C@@H](O)F: 14.3 ± 0.6
- C=C(OCO)/C(C)=C(\C)S → C=O.C[C@@H](S)[C@@]1(C)CC1=O: 29.2 ± 0.7